Easiest reactions found, calculated (gas phase, electronic energies; reactants and products apart; closed-shell steps only; machine-learned potential)

product, barrier, reaction energy (eV)

From CC(O)(F)/C(Cl)=C(/N)NP
CC(=O)/C(Cl)=C(/N)NP.F	0.96 ± 0.03	-0.25 ± 0.03  (loss of hydrogen fluoride)
C/C(F)=C(Cl)/C(N)=N/P.O	1.64 ± 0.03	+0.72 ± 0.03  (loss of water)
CC(O)(F)/C(Cl)=C(/[NH3+])[N-]P	2.36 ± 0.03	+1.49 ± 0.03  ([1,3] hydrogen shift)

* * *

From C[C@@H](N)[C@H]1N[C@@H](N)O[C@@H]1O
C[C@@H](N)[C@@H](/N=C/N)C(O)O	1.59 ± 0.03	-0.03 ± 0.03

* * *

From C[Si](C)(C)C(O)CC(N)=O
C[Si](C)(C)C(O)CC(=N)O	2.11 ± 0.03	+0.65 ± 0.03  ([1,3] hydrogen shift)
C[Si](C)(C)[C@@H]1C[C@@](N)(O)O1	2.25 ± 0.03	+1.12 ± 0.03
C[Si](C)(C)/C=C/C(N)=O.O	2.56 ± 0.03	+0.47 ± 0.03  (loss of water)
C[C@@]1(N)C[C@@H](O)[Si](C)(C)O1	2.89 ± 0.03	-0.52 ± 0.03
C[Si](C)(C)C(O)C=C=O.N	3.56 ± 0.03	+1.71 ± 0.03  (loss of ammonia)
CC(O)[Si](C)(C)C.N=C=O	3.86 ± 0.03	+0.84 ± 0.03  (loss of isocyanic acid)

* * *

From C=C[C@@H](NC)C(=O)[C@@H](C)N
C/C=C/C(=O)C(C)N.C=N	2.37 ± 0.03	+0.52 ± 0.03
C=C[C@@H](NC)[C@@]1(O)N[C@@H]1C	2.64 ± 0.03	+0.71 ± 0.03
C=C/C(NC)=C(\O)C(C)N	3.16 ± 0.03	+0.11 ± 0.03  ([1,3] hydrogen shift)

* * *

From CCN(CC)N(N)OC
CCN(CC)N=N.CO	1.02 ± 0.03	-1.15 ± 0.03  (loss of methanol)
CCNCC.CON=N	2.09 ± 0.03	-0.48 ± 0.03
CCN(CC)N=O.CN	3.36 ± 0.03	-0.92 ± 0.03  (loss of methylamine)

* * *

From CC(C)(O)N(N)C/C(O)=C/O
CC1(C)OC(O)(CO)CN1N	2.18 ± 0.03	-0.65 ± 0.03
CC1(C)O[C@@H](O)[C@H](O)CN1N	3.01 ± 0.03	-0.53 ± 0.03
CC(C)(O)/N=C/C(O)=C/O.N	3.02 ± 0.03	-0.95 ± 0.03  (loss of ammonia)

* * *

From CC1(F)CP1O.O=C(O)/C=C\S
CC1(F)CP1OC(O)(O)/C=C\S	1.74 ± 0.04	+0.39 ± 0.04  (addition)
CC1(F)CP1(=O)[SH+][CH-]CC(=O)O	2.05 ± 0.04	+1.76 ± 0.04  (addition)

* * *

From C1CC2ON=C12.CC(N)C#CCl
C[C@@H](C#CCl)N[C@]12CC[C@H]1ON2	1.10 ± 0.04	-1.49 ± 0.04  (addition)

* * *

From C=C(Br)C1(C(=N)N)CC1
C=C/C(C(=N)N)=C(\C)Br	2.93 ± 0.09	-0.36 ± 0.03
CC1(Br)NC(=N)C12CC2	2.93 ± 0.09	+0.14 ± 0.03
C=C(Br)C1(CC)NC1=N	3.42 ± 0.03	+0.98 ± 0.03
N=C1NCC(Br)C12CC2	3.45 ± 0.09	-0.55 ± 0.03
C#CBr.NC(N)=C1CC1	3.81 ± 0.03	+2.93 ± 0.03
CC1(Br)N=C(N)C12CC2	3.93 ± 0.03	+0.19 ± 0.03
C=C(Br)C1CC1.N=C=N	4.00 ± 0.03	+1.04 ± 0.03
NC1=NCC(Br)C12CC2	4.27 ± 0.03	-0.63 ± 0.03

* * *

From CC1=CCCC1(C)CF
CC1=C(C)CC=C1.CF	3.34 ± 0.03	+0.94 ± 0.03  (loss of fluoromethane)
C.CC1=C(CF)CC=C1	3.43 ± 0.03	+0.75 ± 0.03  (loss of methane)
C=C=CCCC(C)CF	4.94 ± 0.03	+1.44 ± 0.03

* * *

From C[Si](C)(C)C(O)CCC#N
C[Si](C)(C)C1CCC(=N)O1	2.71 ± 0.03	-0.21 ± 0.03
C.C[Si]1(C)OC1CCC#N	2.91 ± 0.03	+0.52 ± 0.03  (loss of methane)
C=C(O)[Si](C)(C)C.C=C=N	2.94 ± 0.03	+1.89 ± 0.03
C[Si](C)(C)C1CC[C]NO1	3.56 ± 0.03	+3.01 ± 0.03
CCC#N.C[Si](C)(C)C=O	4.15 ± 0.03	+0.80 ± 0.03

* * *

From CO[C@@H](C)[C@](C)(F)Cl
C=C(F)C(C)OC.Cl	2.32 ± 0.02	+0.91 ± 0.02  (loss of hydrogen chloride)
C=C(Cl)C(C)OC.F	2.83 ± 0.02	+0.70 ± 0.02  (loss of hydrogen fluoride)
CO/C(C)=C(/C)Cl.F	2.92 ± 0.02	+0.69 ± 0.03  (loss of hydrogen fluoride)
C=CC(C)(F)Cl.CO	3.11 ± 0.02	+0.84 ± 0.02  (loss of methanol)
CO[C@@H](C)[C@H](F)CCl	3.61 ± 0.03	+0.16 ± 0.02
CC[C@@](F)(Cl)[C@H](C)O	4.73 ± 0.02	-0.50 ± 0.02
COC(F)(Cl)C(C)C	4.95 ± 0.02	-0.35 ± 0.02